Calculated barriers (electronic energies, gas phase; from a machine-learned potential, ±2 kJ/mol)

Reactant: O=C(O)C(=O)SCO
Product: C=O.O=C(O)C(O)=S
Barrier: 111 kJ/mol

Reactant: O=C(O)C(=O)SCO
Product: O=C1SCOC1(O)O
Barrier: 199 kJ/mol

Reactant: O=C(O)C(=O)SCO
Product: C=S.O=C(O)C(=O)O
Barrier: 218 kJ/mol

Reactant: O=C(O)C(=O)SCO
Product: O.O=C1OCSC1=O
Barrier: 223 kJ/mol